Computed activation energies (gas phase, electronic energies; relative to separate molecules; closed-shell steps only)

Reactant: COP(=O)(OC)Oc1ncccc1C(N)=O
Product: COP(=O)(OC)Oc1ccccn1.N=C=O
Barrier: 333 ± 5 kJ/mol

Reactant: O=C(O)C1=CCC1.O=CO
Product: O=COC(O)(O)C1=CCC1
Barrier: 63 ± 2 kJ/mol

Reactant: O=C(O)C1=CCC1.O=CO
Product: O=C(O)C1=CCC1C(O)O
Barrier: 193 ± 2 kJ/mol

Reactant: O=C(O)C1=CCC1.O=CO
Product: O=COC1(C(=O)O)CCC1
Barrier: 234 ± 2 kJ/mol

Reactant: O=C(O)C1=CCC1.O=CO
Product: O=C(O)C1(OCO)C=CC1
Barrier: 243 ± 2 kJ/mol

Reactant: CN(C#CBr)C(C)(C)C
Product: C=C(C)C.CN=C=CBr
Barrier: 199 ± 3 kJ/mol

Reactant: CN(C#CBr)C(C)(C)C
Product: CN1[C]C(Br)CC1(C)C
Barrier: 210 ± 3 kJ/mol

Reactant: CN(C#CBr)C(C)(C)C
Product: C=C(C)C.CNC#CBr
Barrier: 291 ± 3 kJ/mol